Isomers by computed energy, kcal/mol (electronic energies, gas phase; best shapes found; ±0.5 kcal/mol)

| isomer | energy |
|---|---|
| C=C(CF)C(C)=O | 0.0 |
| C/C(=C\C=O)CF | 3.3 |
| C=C(CF)CC=O | 6.3 |
| C=C(CF)C1CO1 | 28.0 |

| isomer | energy |
|---|---|
| CC(=O)C(O)CC(=O)[O-] | 0.0 |
| CC(=O)CCC(=O)O[O-] | 77.4 |
| C/C([O-])=C/CC(=O)OO | 78.9 |
| CC(=O)CCC1([O-])OO1 | 82.1 |
| C/C([O-])=C\CC(=O)OO | 83.3 |

| isomer | energy |
|---|---|
| COC(C)(S)C(O)=S | 0.0 |
| COSC(=O)C(C)S | 4.0 |
| COS/C(O)=C(\C)S | 17.1 |
| CO[SH+]/C([O-])=C(\C)S | 52.2 |

| isomer | energy |
|---|---|
| CC(=O)C(=C=CCl)C=N | 0.0 |
| C/C(O)=C(/C#CCl)C=N | 9.3 |
| C=C(O)C(=C=CCl)C=N | 12.0 |
| CC1(O)N=CC1=C=CCl | 20.0 |